Isomers by computed energy, kcal/mol (gas phase, electronic energies; best shapes found; machine-learned potential, ±0.6 kcal/mol)

isomer,energy
CC1=CCC=C1S,0
CC1=C(S)CC=C1,0
CC1=CC=CC1S,2

isomer,energy
COCC(=O)C(C)F,0
COC/C(O)=C(/C)F,8
CC(F)C1(O)COC1,8

isomer,energy
C=C[C@@H]1[C@@H]2[C@@H](CC#N)[C@H]12,0
C/C=C\C1C=C1CC#N,6
C=C[C@@H]1[C@@H]2[C@@H](C=C=N)[C@H]12,27

isomer,energy
FC(F)(F)O/C=C/C=C/CCl,0
FC(F)(F)OC1=CC(CCl)C1,7
FC(F)(F)O[C@@H]1[C@H]2[C@@H](CCl)[C@@H]12,28

isomer,energy
N#C/C=C\CC=O,0
N#C/C=C/CC=O,1
C=C[C@@H]1O[C@H]1C#N,26
N#C[C@@H]1O[C@@H]2C[C@H]12,37
N=C=COC1C=C1,82

isomer,energy
CC(=O)CC#CC#N,0
CC1=C(C(=O)C#N)C1,23
C=CCC#CC#[N+][O-],64
C=C1CC1=C=CN=O,97
CC1=CC1=C=CN=O,101
CC1=C(C#CN=O)C1,108
CC1=C2C(=C=NO)C12,119